Computed activation energies (electronic energies, gas phase; ±3 kJ/mol)

Reactant: N=CC1(N)C=CNC1=O
Product: N=CC1([NH3+])C=CN=C1[O-]
Barrier: 226 kJ/mol

Reactant: N=CC1(N)C=CNC1=O
Product: N=CC1(N)C=CN=C1O
Barrier: 244 kJ/mol

Reactant: N=CC1(N)C=CNC1=O
Product: N[C@H]1N[C@]12C=CNC2=O
Barrier: 245 kJ/mol

Reactant: N=CC1(N)C=CNC1=O
Product: C=N.NC1=CC=NC1=O
Barrier: 331 kJ/mol

Reactant: N=CC1(N)C=CNC1=O
Product: N=CC1(N)CC=NC1=O
Barrier: 344 kJ/mol

Reactant: N=CC1(N)C=CNC1=O
Product: N=C[C@]12N[C@H]1CNC2=O
Barrier: 392 kJ/mol

Reactant: C=NC1=CC1F
Product: C=N[C]/C=C/F
Barrier: 108 kJ/mol

Reactant: C=NC1=CC1F
Product: C=NC1(F)C=C1
Barrier: 149 kJ/mol

Reactant: C=NC1=CC1F
Product: FCN=C1C=C1
Barrier: 199 kJ/mol

Reactant: C=NC1=CC1F
Product: FC1C=C=NC1
Barrier: 237 kJ/mol

Reactant: C=NC1=CC1F
Product: C/N=C1C=C/1F
Barrier: 307 kJ/mol

Reactant: CC(=C=C=S)C1=CCC1
Product: C=CC(=C)C(C)=C=C=S
Barrier: 152 kJ/mol

Reactant: CC(=C=C=S)C1=CCC1
Product: CC1=C2CCC2SC#C1
Barrier: 157 kJ/mol

Reactant: CC(=C=C=S)C1=CCC1
Product: CC1=C(C=S)C12C=CC2
Barrier: 286 kJ/mol

Reactant: CC(=C=C=S)C1=CCC1
Product: C/C(C=C=S)=C1\C=CC1
Barrier: 291 kJ/mol